Isomers, calculated energies in kcal/mol (gas phase, no zero-point energy; best shapes found)

| isomer | energy |
|---|---|
| O=COCCCO[SiH2]F | 0.0 |
| C[C@@H]1CO[C@H](O[SiH2]F)O1 | 4.0 ± 0.6 |
| F[SiH2]OC1OCCCO1 | 5.0 ± 0.6 |
| C=CCOC(O)O[SiH2]F | 17.4 ± 0.6 |

| isomer | energy |
|---|---|
| CPCC(N)(F)CCl | 0.0 |
| CPCC(N)(Cl)CF | 5.8 ± 0.6 |
| CPC[C@@H](N)[C@@H](F)Cl | 10.1 ± 0.6 |

| isomer | energy |
|---|---|
| CC1=C(Br)CC=CO1 | 0.0 |
| C#CCC(Br)C(C)=O | 18.3 ± 0.6 |
| C#CCC(Br)C(=C)O | 30.0 ± 0.6 |
| C=C=CO/C(C)=C/Br | 42.5 ± 0.6 |
| C[C@@H]1OC=C=C[C@@H]1Br | 46.4 ± 0.6 |
| C[C@@]1(O)C=C=C[C@@H]1Br | 60.9 ± 0.6 |

| isomer | energy |
|---|---|
| CC/N=C(\N)C(=N)Cl | 0.0 |
| CC/N=C(/N)C(=N)Cl | 5.2 ± 0.6 |
| CCN1NC(Cl)=C1N | 51.4 ± 0.6 |
| CCN1[N-]C(Cl)C1=[NH2+] | 66.6 ± 0.6 |
| CC[NH+]1NC(Cl)=C1[NH-] | 84.6 ± 0.6 |

| isomer | energy |
|---|---|
| O=C(S)C/C(Cl)=C\O | 0.0 |
| O/C=C(/O)CC(=S)Cl | 17.3 ± 0.6 |
| O/C=C1\CC(S)(Cl)O1 | 32.1 ± 0.6 |
| [O-]/C(=C/O)CC(=[SH+])Cl | 54.0 ± 2.1 |

| isomer | energy |
|---|---|
| CC/C([SiH2]C)=C(\C)OC | 0.0 |
| C/C=C(\[SiH2]C)C(C)OC | 2.8 ± 0.6 |
| COC(C)C1([SiH2]C)CC1 | 9.0 ± 0.6 |

| isomer | energy |
|---|---|
| COCO/C(C)=[NH+]\S | 0.0 |
| CC1([NH2+]S)COCO1 | 1.8 ± 0.6 |
| CC1(N[SH2+])COCO1 | 18.7 ± 0.6 |

| isomer | energy |
|---|---|
| ClCCC1=CCCC1 | 0.0 |
| ClCCC1C=CCC1 | 1.0 ± 0.6 |
| ClCC=C1CCCC1 | 1.1 ± 0.6 |
| Cl/C=C\C1CCCC1 | 3.5 ± 0.6 |
| ClC[C@@H]1[C@H]2CCC[C@@H]12 | 6.1 ± 0.6 |

| isomer | energy |
|---|---|
| N/C=C\C1CCCC1 | 0.0 |
| N/C=C/C1CCCC1 | 0.0 |
| NCC=C1CCCC1 | 2.8 ± 0.6 |
| NCCC1C=CCC1 | 3.0 ± 0.6 |
| C=C[C@@H]1CCC[C@@H]1N | 4.3 ± 0.6 |
| NC[C@@H]1[C@H]2CCC[C@@H]12 | 7.7 ± 0.6 |

| isomer | energy |
|---|---|
| COC(C)(C#N)C(=O)Cl | 0.0 |
| CO[C@@]1(C)O[C@]1(Cl)C#N | 25.6 ± 0.6 |
| C=C(OC)OC(Cl)=C=N | 53.0 ± 0.6 |